Calculated reaction path (gas phase, electronic energies; from a machine-learned potential, ±3 kJ/mol)

C/C=C/C(N)=C=C(C)Cl → C=C(Cl)C1=C(N)C1CC

Start (Å)
C 1.13 2.02 2.26
C 0.90 0.96 1.24
C 0.04 -0.05 1.40
C -0.21 -1.09 0.38
N -0.60 -2.34 0.90
C -0.13 -0.84 -0.91
C -0.13 -0.55 -2.18
C -1.30 -0.15 -3.03
Cl 1.39 -0.60 -3.08
H 0.51 1.87 3.14
H 0.91 3.01 1.85
H 2.18 2.04 2.57
H 1.46 1.01 0.32
H -0.53 -0.16 2.32
H -0.07 -2.60 1.71
H -0.60 -3.07 0.20
H -2.20 -0.14 -2.42
H -1.42 -0.85 -3.85
H -1.14 0.84 -3.45

Saddle point (Å), 249 kJ/mol above the start
C 0.32 2.19 1.02
C 0.44 0.85 0.32
C -0.03 -0.29 0.99
C 0.03 -1.65 0.48
N -0.21 -2.71 1.36
C -0.11 -1.65 -0.84
C 0.05 -0.83 -1.90
C -0.80 0.26 -2.11
Cl 1.59 -0.82 -2.74
H -0.65 2.28 1.51
H 0.41 3.01 0.31
H 1.09 2.31 1.78
H 1.39 0.71 -0.21
H -0.82 -0.14 1.72
H 0.32 -2.65 2.21
H -0.14 -3.61 0.92
H -1.84 0.16 -1.81
H -0.57 0.98 -2.88
H -0.28 0.90 -0.75

Product (Å), 64 kJ/mol from the start
C 0.14 1.67 2.10
C 0.04 1.36 0.61
C -0.45 -0.05 0.36
C 0.49 -1.20 0.24
N 1.25 -2.06 0.95
C -0.09 -0.83 -0.88
C -0.36 -1.03 -2.26
C -1.21 -0.31 -3.00
Cl 0.53 -2.35 -2.98
H -0.83 1.54 2.58
H 0.47 2.69 2.28
H 0.84 1.00 2.60
H 1.02 1.47 0.14
H -1.43 -0.25 0.82
H 1.61 -1.73 1.83
H 1.90 -2.63 0.42
H -1.75 0.50 -2.54
H -1.37 -0.53 -4.04
H -0.63 2.07 0.13

Changing bonds at start, saddle and product (Å; atoms numbered as listed): C8-H19 1.09, 1.59, 3.97; C2-H19 5.12, 1.29, 1.09; C3-C6 2.45, 2.29, 1.51


CB1[C@@H](C)CO[C@@H]1O → CBC(O)O/C=C/C

Start (Å)
C 1.36 1.47 -0.96
B 0.26 0.50 -0.45
C 0.41 -0.93 0.19
C 1.09 -0.76 1.56
C -1.05 -1.36 0.36
O -1.81 -0.16 0.53
C -1.29 0.82 -0.35
O -1.79 0.65 -1.67
H 1.02 2.04 -1.82
H 1.53 2.21 -0.17
H 2.33 1.01 -1.18
H 0.99 -1.63 -0.42
H 0.47 -0.14 2.21
H 2.07 -0.30 1.48
H 1.20 -1.73 2.05
H -1.22 -1.96 1.25
H -1.41 -1.91 -0.51
H -1.61 1.79 0.05
H -2.75 0.75 -1.63

Saddle point (Å), 165 kJ/mol above the start
C 1.20 1.54 0.28
B -0.12 0.66 0.19
C 0.03 -0.96 -0.22
C 1.23 -1.67 0.36
C -1.14 -0.86 0.60
O -2.21 -0.28 0.04
C -1.55 0.98 -0.51
O -1.64 1.06 -1.89
H 1.59 1.73 -0.72
H 1.01 2.51 0.75
H 1.99 1.05 0.84
H -0.20 -1.19 -1.26
H 1.36 -1.41 1.41
H 2.14 -1.38 -0.16
H 1.13 -2.76 0.29
H -0.58 0.46 1.39
H -1.31 -1.40 1.53
H -2.19 1.77 -0.12
H -0.91 0.57 -2.27

Product (Å), 103 kJ/mol from the start
C 1.03 2.12 -0.53
B -0.05 1.47 0.38
C 0.14 -1.24 0.23
C 1.05 -2.39 0.56
C -1.10 -1.14 0.72
O -1.97 -0.12 0.56
C -1.46 0.98 -0.19
O -1.56 0.74 -1.57
H 0.96 1.86 -1.59
H 0.86 3.21 -0.46
H 2.04 1.96 -0.17
H 0.54 -0.50 -0.45
H 0.54 -3.10 1.21
H 1.94 -2.05 1.08
H 1.37 -2.92 -0.33
H 0.05 1.49 1.56
H -1.51 -1.91 1.35
H -2.18 1.78 -0.00
H -0.87 0.13 -1.83

Changing bonds at start, saddle and product (Å; atoms numbered as listed): B2-C3 1.57, 1.68, 2.73; C5-H16 1.09, 1.64, 2.99; B2-H16 3.34, 1.30, 1.19